Calculated relative energies of isomers, kcal/mol (electronic energies, gas phase; best shapes found; machine-learned potential, ±0.6 kcal/mol)

| isomer | energy |
|---|---|
| C=C1OCN=C1Br | 0.0 |
| C=C/C(Br)=N\C=O | 2.8 |
| C=C=C(Br)N1CO1 | 82.0 |

| isomer | energy |
|---|---|
| CC1(C)COC=C1Cl | 0.0 |
| CC1(C)CO/C1=C/Cl | 16.1 |
| CC(Cl)=C=C(C)CO | 20.9 |
| CC(C)(O)CC#CCl | 24.6 |
| CC(C)(C#CCl)CO | 29.2 |
| CC(CO)CC#CCl | 31.2 |

| isomer | energy |
|---|---|
| FC1(F)[C@H]2CC[C@@H]1CC2 | 0.0 |
| FC(F)C1CC=CCC1 | 8.9 |
| C=C/C=C\CCC(F)F | 28.4 |

| isomer | energy |
|---|---|
| BrC1C=CCCC1 | 0.0 |
| BrCC1C=CCC1 | 5.6 |
| C=CCC/C=C\Br | 25.7 |
| C=CCC/C=C/Br | 26.2 |

| isomer | energy |
|---|---|
| O=CSCOc1ccoc1 | 0.0 |
| O=Cc1cocc1OCS | 1.1 |
| O=CC1=C2OCSC2OC1 | 4.1 |